Computed reactions, easiest found (gas phase, no zero-point energy; reactants and products apart; closed-shell steps only; machine-learned potential)

reaction, barrier, reaction energy (eV)
C#CC(C)/C(=N/N)C(=C)O >> C=C1CC(=O)/C(=N\N)C1C  2.44 ± 0.03  -1.96 ± 0.03
CO[C@@H]1C[C@H](SC)O[C@@H]1C >> C=C[C@@H](C[C@@H](O)SC)OC  3.05 ± 0.03  +0.37 ± 0.03
CO[C@@H]1C[C@H](SC)O[C@@H]1C >> CO[C@H](C)[C@@H](CC=S)OC  3.35 ± 0.03  +0.88 ± 0.03
CO[C@@H]1C[C@H](SC)O[C@@H]1C >> CO[C@H](/C=C\SC)[C@@H](C)O  3.60 ± 0.03  +0.28 ± 0.03
CO[C@@H]1C[C@H](SC)O[C@@H]1C >> COC(CCSC)C(C)=O  3.80 ± 0.09  -0.14 ± 0.03
N[C@@H]1BN[C@H]([SiH3])[C@H]1F >> N/C=C\C([SiH3])NBF  1.98 ± 0.02  -1.31 ± 0.02
N[C@@H]1BN[C@H]([SiH3])[C@H]1F >> F.NC1=CC([SiH3])NB1  2.25 ± 0.02  -0.04 ± 0.02
N[C@@H]1BN[C@H]([SiH3])[C@H]1F >> F[C@@H]1[C@@H]2NB[C@H]1N[SiH2]2.[H][H]  2.34 ± 0.03  +0.35 ± 0.02
N[C@@H]1BN[C@H]([SiH3])[C@H]1F >> N[C@@H]1[BH2-][NH+]=C([SiH3])[C@H]1F  2.76 ± 0.02  +1.11 ± 0.02
N[C@@H]1BN[C@H]([SiH3])[C@H]1F >> FC1=CBNC1[SiH3].N  2.88 ± 0.03  +0.21 ± 0.02
N[C@@H]1BN[C@H]([SiH3])[C@H]1F >> BN[C@H]([SiH3])[C@@H](F)C=N  2.92 ± 0.03  +0.80 ± 0.02
N[C@@H]1BN[C@H]([SiH3])[C@H]1F >> N=CBNC([SiH3])CF  4.55 ± 0.03  +0.55 ± 0.02
N[C@@H]1BN[C@H]([SiH3])[C@H]1F >> NC([BH2-][N+]#C[SiH3])CF  4.75 ± 0.02  +1.31 ± 0.02
NC1(CO)CN1 >> N=C(CN)CO  2.27 ± 0.02  -0.65 ± 0.02
NC1(CO)CN1 >> [CH2-]/[NH+]=C(\N)CO  2.37 ± 0.02  +1.05 ± 0.02
NC1(CO)CN1 >> C/N=C(/N)CO  2.93 ± 0.02  -0.66 ± 0.02
NC1(CO)CN1 >> [NH3+]C1(CO)[CH-]N1  3.40 ± 0.02  +3.26 ± 0.02
NC1(CO)CN1 >> NC1(C=O)CN1.[H][H]  3.97 ± 0.02  +1.10 ± 0.02
NC1(CO)CN1 >> N[C-]1COC[NH2+]1  4.47 ± 0.09  +1.89 ± 0.02
NC1(CO)CN1 >> C=O.NC1CN1  4.81 ± 0.02  +1.08 ± 0.02
C=CCCCCl.[CH2-][S+](C)C >> [CH2-][S+](C)CCCCCCCl  1.51 ± 0.03  -0.95 ± 0.03
COCc1ccc([Si](C)(C)C)cc1 >> C=C1C=CC([Si](C)(C)C)=CC1.C=O  2.82 ± 0.04  +1.70 ± 0.04
COCc1ccc([Si](C)(C)C)cc1 >> C=O.Cc1ccc([Si](C)(C)C)cc1  3.37 ± 0.10  +0.33 ± 0.04
COC(F)=C=C=NC1=COC1 >> C=C(C=O)N=C=C=C(F)OC  1.35 ± 0.03  -1.10 ± 0.03
CSc1ccc([Si](C)(C)C)cc1 >> CSC1=CC=C=CC1[Si](C)(C)C  3.84 ± 0.04  +3.05 ± 0.04
CSc1ccc([Si](C)(C)C)cc1 >> C=[Si](C)C.CSc1ccccc1  3.90 ± 0.04  +2.29 ± 0.04
CSc1ccc([Si](C)(C)C)cc1 >> CSC1=C=CC([Si](C)(C)C)=CC1  4.75 ± 0.04  +2.95 ± 0.04